Calculated reactions, lowest barriers found (gas phase, no zero-point energy; reactants and products apart)

reactant: C=[N+]=[N-].Fc1ccc(C2C=CCC2)cc1
product: Fc1ccc([C@H]2CC[C@@H]3N=NC[C@@H]32)cc1
barrier: 17.8 ± 1.1 kcal/mol
reaction energy: -38.5 ± 1.1 kcal/mol

reactant: C=[N+]=[N-].Fc1ccc(C2C=CCC2)cc1
product: Fc1ccc([C@H]2CC[C@H]3CN=N[C@H]32)cc1
barrier: 20.4 ± 1.1 kcal/mol
reaction energy: -36.7 ± 1.1 kcal/mol

reactant: C1=CCCC1.C=[N+]=[N-]
product: C1C[C@H]2CN=N[C@H]2C1
barrier: 14.8 ± 0.6 kcal/mol
reaction energy: -39.6 ± 0.6 kcal/mol

reactant: C1=CCCC1.C=[N+]=[N-]
product: C=NN1[C@H]2CCC[C@H]21
barrier: 27.4 ± 0.6 kcal/mol
reaction energy: -7.9 ± 0.6 kcal/mol

reactant: C1=CCCC1.C=[N+]=[N-]
product: C=[N+]([NH-])C1C=CCC1
barrier: 39.6 ± 0.6 kcal/mol
reaction energy: +0.9 ± 0.6 kcal/mol

reactant: C1=CCCC1.C=[N+]=[N-]
product: C=NNC1C=CCC1
barrier: 49.8 ± 0.6 kcal/mol
reaction energy: -16.6 ± 0.6 kcal/mol

reactant: C1=CCCC1.C=[N+]=[N-]
product: C=NNC1=CCCC1
barrier: 60.4 ± 0.6 kcal/mol
reaction energy: -20.3 ± 0.6 kcal/mol

reactant: C=[N+]=[N-].CP(C)C1C=CCC1
product: CP(C)[C@H]1CC[C@H]2N=NC[C@H]21
barrier: 14.6 ± 0.8 kcal/mol
reaction energy: -38.5 ± 0.8 kcal/mol

reactant: C=[N+]=[N-].CP(C)C1C=CCC1
product: CP(C)[C@H]1CC[C@H]2CN=N[C@H]21
barrier: 15.0 ± 0.8 kcal/mol
reaction energy: -38.1 ± 0.8 kcal/mol

reactant: C=[N+]=[N-].CP(C)C1C=CCC1
product: CP(C)[C@H]1CC[C@@H]2CN=N[C@@H]21
barrier: 17.7 ± 0.8 kcal/mol
reaction energy: -38.8 ± 0.8 kcal/mol

reactant: C=[N+]=[N-].CP(C)C1C=CCC1
product: C=NN=P(C)(C)C1C=CCC1
barrier: 26.4 ± 0.8 kcal/mol
reaction energy: -20.6 ± 0.8 kcal/mol

reactant: C=[N+]=[N-].CP(C)C1C=CCC1
product: C#[N+][N-][C@H]1CC[C@H](P(C)C)C1
barrier: 35.9 ± 0.8 kcal/mol
reaction energy: +3.4 ± 0.8 kcal/mol

reactant: C=[N+]=[N-].CP(C)C1C=CCC1
product: C=NN[C@H]1C=C[C@H](P(C)C)C1
barrier: 49.7 ± 0.8 kcal/mol
reaction energy: -15.4 ± 0.8 kcal/mol

reactant: C=[N+]=[N-].CP(C)C1C=CCC1
product: C=N/N=C1\C=CCC1.CPC
barrier: 65.4 ± 2.2 kcal/mol
reaction energy: -3.4 ± 0.8 kcal/mol

reactant: C=[N+]=[N-].CP(C)C1C=CCC1
product: C=NN1CCC=CC1P(C)C
barrier: 84.9 ± 0.9 kcal/mol
reaction energy: -14.3 ± 0.8 kcal/mol

reactant: CNC.NC1C=CCC1
product: CN(C)[C@H]1CC[C@H](N)C1
barrier: 47.0 ± 0.6 kcal/mol
reaction energy: -19.5 ± 0.6 kcal/mol

reactant: CNC.NC1C=CCC1
product: CN(C)[C@H]1CCC[C@@H]1N
barrier: 48.4 ± 0.6 kcal/mol
reaction energy: -19.4 ± 0.6 kcal/mol

reactant: CNC.NC1C=CCC1
product: CNC[C@H]1CCC[C@@H]1N
barrier: 58.5 ± 2.1 kcal/mol
reaction energy: -23.4 ± 0.6 kcal/mol

reactant: CNC.NC1C=CCC1
product: CNC[C@H]1CC[C@H](N)C1
barrier: 90.6 ± 0.6 kcal/mol
reaction energy: -23.1 ± 0.6 kcal/mol

reactant: C1=CCCC1.CNC
product: CN(C)C1CCCC1
barrier: 47.9 ± 0.6 kcal/mol
reaction energy: -19.1 ± 0.6 kcal/mol

reactant: CNC.COC1C=CCC1
product: CO[C@H]1CC[C@@H](N(C)C)C1
barrier: 46.1 ± 0.7 kcal/mol
reaction energy: -19.4 ± 0.7 kcal/mol

reactant: CNC.COC1C=CCC1
product: CO[C@H]1CCC[C@@H]1N(C)C
barrier: 52.4 ± 0.7 kcal/mol
reaction energy: -20.1 ± 0.7 kcal/mol

reactant: CNC.O=C(O)CC1C=CCC1
product: CN(C)[C@H]1CCC[C@@H]1CC(=O)O
barrier: 53.0 ± 0.8 kcal/mol
reaction energy: -18.7 ± 0.8 kcal/mol

reactant: C1=CC(c2cccs2)CC1.CNC
product: CN(C)[C@H]1CC[C@@H](c2cccs2)C1
barrier: 43.7 ± 0.9 kcal/mol
reaction energy: -18.7 ± 0.9 kcal/mol

reactant: C1=CC(c2cccs2)CC1.CNC
product: CN(C)[C@H]1CCC[C@H]1c1cccs1
barrier: 54.9 ± 0.9 kcal/mol
reaction energy: -18.3 ± 0.9 kcal/mol